Computed reactions, easiest found (gas phase, no zero-point energy; reactants and products apart; closed-shell steps only; from a machine-learned potential)

product, barrier, reaction energy (kcal/mol)

CN[C@]1(C)C[C@H]1C#N
C/N=C(\C)CCC#N	39.4 ± 0.6	-13.5 ± 0.6
C=C(CC=C=N)NC	47.3 ± 0.6	17.6 ± 0.6
C/N=C(\C)C(C)C#N	58.1 ± 0.6	-12.0 ± 0.6
C1=NC=NNC1.N[C@H]1O[C@H]1Cl
Cl[C@@H]1O[C@@H]1N[C@@H]1CNN=CN1	38.0 ± 0.8	-19.3 ± 0.8
C[C@H]1CC=C(Br)N(C)[C@@H]1N
C/N=C(\Br)CCC(C)C=N	41.5 ± 0.7	4.7 ± 0.7
CN/C(Br)=C\CC(C)C=N	58.0 ± 0.7	15.5 ± 0.7
CCN(N)C1C=C(C)O1
CCN(N)/C=C/C(C)=O	6.7 ± 0.7	-28.7 ± 0.6
C#CC.CCN(N)C=O	54.2 ± 0.7	3.3 ± 0.6
C/C=N/N.CC1C=CO1	65.0 ± 0.6	18.5 ± 0.6
C/C=N\C1C=C(C)O1.N	76.3 ± 0.7	-6.0 ± 0.6
CCC#CC(C=N)OC
C#N.CCC=C=COC	43.2 ± 0.6	7.3 ± 0.6
C=O.CCC=C=CC=N	47.1 ± 0.6	5.1 ± 0.6
CC=C=C1[C@H](N)[C@@H]1OC	50.8 ± 0.7	20.6 ± 0.6
CCC1C=C(OC)C=N1	65.9 ± 0.7	-36.9 ± 0.6
CCC1=C2[C@H](N1)[C@@H]2OC	66.1 ± 0.6	52.0 ± 0.6
CC=C=C=CC=N.CO	72.7 ± 0.6	18.5 ± 0.6
CO/C=N/[C@]12C[C@H](N1)C(C)=N2
CO/C=N/C1=N[C@]2(C)C[C@@H]2N1	36.7 ± 2.1	-21.7 ± 0.8
CO/C=N/C12CN1C(C)=CN2	41.0 ± 2.1	-2.5 ± 0.8
CO/C=N/C12CC=C(C)N1N2	42.8 ± 2.2	6.6 ± 0.8
C=C[C@H]1C[C@](C)(OC)N1C
C=NC(C)(C/C=C/C)OC	45.4 ± 0.7	-8.9 ± 0.7
C/N=C(\C)OC.C=CC=C	56.3 ± 2.1	2.1 ± 0.7
C/C=C(\O)SC(N)=O
CC=C=O.NC(O)=S	21.7 ± 0.6	21.2 ± 0.6
CCC(O)=S.N=C=O	43.7 ± 0.6	5.4 ± 0.6
C/C=C(\O)SC(=N)O	53.5 ± 0.6	17.9 ± 0.6
C/C=C(\O)S.N=C=O	54.7 ± 0.6	20.1 ± 0.6
C=C(C)C(=S)S.C[C@H]1O[C@]1(F)Cl
CC(C[C@]1(C)O[C@]1(F)Cl)=C(S)S	69.5 ± 0.8	-17.2 ± 0.8
CC/N=C(/O)N(C)CC
CCNC(=O)N(C)CC	26.8 ± 0.6	-21.0 ± 0.6
C/C=N/C(O)=N/C.CC	71.0 ± 0.6	13.0 ± 0.6
C.C/C=N/C(O)=N/CC	73.5 ± 0.6	9.6 ± 0.6
C.C/C=N\C(O)=N\CC	75.6 ± 0.6	11.5 ± 0.6
C=C.CC/N=C(/O)NC	76.0 ± 0.6	16.5 ± 0.6
C=NC(F)/C(O)=C/S
O=C1[C@@H](F)NC[C@H]1S	45.1 ± 2.1	-20.2 ± 0.6
FC1NCO/C1=C\S	45.9 ± 0.6	-6.9 ± 0.6
CN1[C@H](F)[C@]1(O)C=S	49.0 ± 0.6	15.0 ± 0.6
CN1[C@@H](F)C(=O)[C@H]1S	50.4 ± 0.6	3.9 ± 0.6
C#N.O/C(=C\F)CS	53.1 ± 0.6	9.6 ± 0.6
CN/C(C=O)=C/NS
CNC(/C=N/S)=C/O	9.3 ± 0.6	2.3 ± 0.6
CN/C(=C\[O-])C[NH+]=S	46.8 ± 0.6	20.1 ± 2.1
C/N=C1/[C@H](O)[C@H]1NS	49.1 ± 0.6	36.9 ± 0.6